[R]CC([SiH3])=S ([1,3] hydrogen shift): calculated barriers for 5 substituents R (gas phase, electronic energies; closed-shell steps only; lowest routes found; ±0.4 kcal/mol)

R = cyano: N#CCC([SiH3])=S → N#C/C=C(\[SiH3])S

barrier relative to R = H, reaction energy (kcal/mol)
R = propargyl, -0.9, 0.5
R = ethynyl, -5.9, -4.7
R = cyano, -6.2, -4.2
R = methoxycarbonyl, -7.4, -5.5
R = H, 0.0, 0.3
(R = H: 58.6 kcal/mol)